Calculated reaction path (gas phase, no zero-point energy; ±3 kJ/mol)

CCC(C)(CF)B(C)OC → C=C(C)CC.COB(C)F

26
reactant, positions in Å
C 0.25 2.39 0.83
C 0.78 1.06 1.33
C 0.81 -0.09 0.31
C 1.25 -1.37 1.05
C 1.85 0.14 -0.77
F 1.51 1.21 -1.60
B -0.62 -0.43 -0.32
C -1.98 -0.25 0.46
O -0.58 -0.99 -1.55
C -1.75 -1.39 -2.24
H 0.18 3.11 1.65
H -0.74 2.29 0.39
H 0.90 2.82 0.06
H 0.17 0.74 2.18
H 1.79 1.19 1.72
H 2.22 -1.22 1.52
H 0.54 -1.62 1.84
H 1.32 -2.22 0.38
H 1.94 -0.73 -1.41
H 2.82 0.38 -0.33
H -2.69 0.33 -0.13
H -1.87 0.23 1.42
H -2.46 -1.23 0.62
H -2.47 -1.86 -1.58
H -2.21 -0.54 -2.73
H -1.45 -2.12 -3.00

26
transition state, 114 kJ/mol above the reactant
C 0.80 2.24 1.36
C 0.80 0.73 1.59
C 0.91 -0.14 0.34
C 1.33 -1.57 0.67
C 1.50 0.45 -0.81
F -0.02 0.92 -1.65
B -0.56 -0.19 -0.60
C -1.88 0.37 0.07
O -0.59 -1.40 -1.30
C -1.78 -1.77 -1.96
H 0.55 2.77 2.28
H 0.07 2.53 0.60
H 1.77 2.60 1.03
H -0.10 0.44 2.13
H 1.64 0.48 2.26
H 2.29 -1.57 1.20
H 0.59 -2.03 1.32
H 1.41 -2.18 -0.22
H 1.87 -0.21 -1.59
H 1.86 1.46 -0.84
H -2.62 0.58 -0.71
H -1.74 1.29 0.63
H -2.32 -0.37 0.74
H -2.58 -2.00 -1.25
H -2.13 -0.97 -2.63
H -1.57 -2.65 -2.56

26
product, -125 kJ/mol relative to the reactant
C 1.12 2.09 1.57
C 0.94 0.60 1.82
C 1.25 -0.30 0.65
C 1.05 -1.76 0.91
C 1.66 0.15 -0.54
F -0.77 1.75 -2.22
B -1.26 0.62 -1.68
C -2.02 0.70 -0.31
O -1.09 -0.48 -2.45
C -1.51 -1.77 -2.05
H 0.84 2.66 2.46
H 0.51 2.43 0.74
H 2.16 2.33 1.33
H -0.09 0.41 2.13
H 1.57 0.29 2.66
H 1.68 -2.09 1.74
H 0.02 -1.97 1.19
H 1.30 -2.36 0.04
H 1.87 -0.54 -1.35
H 1.80 1.20 -0.74
H -3.10 0.66 -0.48
H -1.80 1.63 0.20
H -1.77 -0.13 0.35
H -1.92 -1.77 -1.04
H -2.27 -2.12 -2.75
H -0.66 -2.44 -2.09

Changing bonds at start, saddle and product (Å; atoms numbered as listed): C3-B7 1.59, 1.74, 3.55; C5-F6 1.39, 1.80, 3.36; F6-B7 2.97, 1.62, 1.33